Easiest calculated reactions found for C=Cc1cccs1, by partner (electronic energies, gas phase; relative to separate molecules; ±0.03 eV)

| partner | products | barrier (eV) | reaction energy (eV) |
|---|---|---|---|
| hydrogen chloride | C/C=C1/SC=CC1Cl | 1.18 | 0.08 |
| furan | C1=C[C@H]2CC=C3SC=C[C@H]3[C@H]2O1 | 1.56 | -0.34 |
| silane | C/C=C1/SC=CC1[SiH3] | 1.55 | -0.49 |
| ammonia | NCCc1cccs1 | 2.26 | -0.55 |
| 2-methoxybutadiene | COC1=CCC(c2cccs2)CC1 | 1.06 | -1.63 |
| methylamine | CNC/C=C1\CC=CS1 | 1.67 | 0.16 |